Isomers by computed energy, kcal/mol (gas phase, no zero-point energy; best shapes found)

C/C(=C(\O)[SiH3])C(C)(O)C=O < C=C1[C@](C)(O)CO[C@]1(O)[SiH3] < C=C(C(=O)[SiH3])C(C)(O)CO < C[C@@]12O[C@]1([SiH3])OC[C@@]2(C)O < C=C(C(C)=O)C(O)([SiH3])OC < C[C@]12[SiH2][C@@]1(O)OC[C@@]2(C)O
0, 2 ± 1, 4 ± 1, 5 ± 1, 9 ± 1, 14 ± 1

CC(C)C1(F)SN1S ≈ CC(C)/C([S-])=N/[SH+]F < CC(C)C(=S)N(F)S < CC(C)=C(S)N(F)S < CC(C)C([S-])[N+](F)=S
0, 0, 27 ± 1, 32 ± 1, 60 ± 2

CN(S)C1(C)OCCO1 < C=NC(C)(S)OCCO < CC(=S)N(C)OCCO ≈ CN1OCCOC1(C)S < CNOCCOC(C)=S < C[NH+]1OCCOC1(C)[S-] < C=C(S)OCCONC
0, 4 ± 1, 25 ± 1, 25 ± 1, 29 ± 1, 46 ± 1, 47 ± 1

C=C(CCl)C(F)=S < C=C1CSC1(F)Cl ≈ FC1=C(CCl)CS1 < FC(=S)C1(Cl)CC1 ≈ FCC(=C=S)CCl < F[C@]12C[C@@]1(CCl)S2
0, 9 ± 1, 9 ± 1, 10 ± 1, 10 ± 1, 40 ± 1

[SiH3]CN1CC[C@H]2C[C@@H]1CS2 < CSC1C=CN(C[SiH3])CC1 < [SiH3]CNCCC1CC=CS1 < [SiH3]CN1CC=CCC1CS ≈ [SiH3]CN1CCC=CC1CS < [SiH3]C[NH+]1CCC2[CH-]C1CS2
0, 14 ± 1, 15 ± 1, 18 ± 1, 18 ± 1, 63 ± 1

C/C=C1\C(=S)COC1Br < C=C/C(=C/OC)C(=S)Br < C=CC(=C=S)C(Br)OC
0, 24 ± 1, 25 ± 1

CC[C@]1(N)S[C@]1(C)NC < CCS/C(N)=C(/C)NC < CC[NH+](C)/C(C)=C(/N)[S-] < CCS[C@]1(N)[C@H](C)N1C
0, 5 ± 1, 12 ± 1, 19 ± 1

C=C1C=C(CC)C1C < C=C1[C@H]2[C@H](C)[C@H]2[C@H]1C < CCC1=C(C)[C@H]2C[C@@H]12 < C=C1[C@H]2[C@@H](CC)[C@]12C
0, 9 ± 1, 17 ± 1, 27 ± 1

CC1=C=C(C)[SiH2]CC1 < CC#CC1(C)CC[SiH2]1 < C=C=C=C(C)CC[SiH3] < C/C=C1/[Si@H]2CC[C@@]12C
0, 6 ± 1, 20 ± 1, 21 ± 1

N=CCC=C=CN=C=O < C#C/C=N/C(=O)NC=C < O=C=NC1CC=C=CN1 < O=C1NC2CC=C=CN12 < OC1=NC2CC=C=CN12
0, 1 ± 1, 12 ± 1, 14 ± 1, 33 ± 1